Lowest calculated barriers found (electronic energies, gas phase; products apart; closed-shell steps only; from a machine-learned potential)

From COC=C=C(S)C(C)C

| product | barrier (kJ/mol) | reaction energy (kJ/mol) |
|---|---|---|
| CO/C=C/C(=S)C(C)C | 161 ± 3 | -87 ± 3 |
| CO/C=C\C(=S)C(C)C | 177 ± 3 | -74 ± 3 |
| C#CC(=S)C(C)C.CO | 187 ± 3 | +71 ± 3 |
| C#CC(S)C(C)C.C=O | 228 ± 3 | +67 ± 3 |
| C/C(C=O)=C(\S)C(C)C | 272 ± 3 | -146 ± 3 |

* * *

From C[C@@H]1COS[C@H]2NN12

| product | barrier (kJ/mol) | reaction energy (kJ/mol) |
|---|---|---|
| CC1COSC=[NH+][N-]1 | 168 ± 3 | +9 ± 2 |
| CC1COSC(=N)N1 | 184 ± 9 | -199 ± 2 |

* * *

From CCCC(O)C#CCl

| product | barrier (kJ/mol) | reaction energy (kJ/mol) |
|---|---|---|
| C=CC.OC=C=CCl | 226 ± 2 | +74 ± 2 |
| CCCC=C=C(O)Cl | 266 ± 2 | -27 ± 2 |
| CC/C=C/C#CCl.O | 297 ± 2 | +35 ± 2 |
| CCCC1O/C1=C/Cl | 339 ± 3 | -6 ± 2 |
| CCC.O=CC#CCl | 390 ± 2 | +68 ± 2 |